Calculated reactions, lowest barriers found (gas phase, electronic energies; products apart, ions in contact; closed-shell steps only; from a machine-learned potential)

{"reactant": "CCN(N)S[C@H](C)[C@](C)(O)Cl", "reactions_kj_mol": [{"product": "CCN(N)SC(C)C(C)=O.Cl", "barrier": 154, "reaction_energy": 45, "error": 3, "type": "loss of hydrogen chloride"}, {"product": "CCN(N)S/C(C)=C(/C)O.Cl", "barrier": 188, "reaction_energy": 69, "error": 3, "type": "loss of hydrogen chloride"}, {"product": "CCN=[NH2+].C[C@@H]([S-])[C@](C)(O)Cl", "barrier": 200, "reaction_energy": 184, "error": 9, "type": "dissociation"}, {"product": "C=C.C[C@@H](SNN)[C@](C)(O)Cl", "barrier": 326, "reaction_energy": 102, "error": 3, "type": "loss of ethylene"}, {"product": "C=C(Cl)C(C)SN(N)CC.O", "barrier": 328, "reaction_energy": 91, "error": 3, "type": "loss of water"}]}
{"reactant": "C/C(O)=C1/CC=C2SC2CN1", "reactions_kj_mol": [{"product": "C/C(O)=C1/CC=C([S-])CC=[NH+]1", "barrier": 198, "reaction_energy": 57, "error": 4}, {"product": "C[C@H](O)C1=NC[C@H]2SC2=CC1", "barrier": 263, "reaction_energy": -20, "error": 3, "type": "[1,3] hydrogen shift"}, {"product": "C/C=C1/SC1C[NH+]=C=C(C)[O-]", "barrier": 282, "reaction_energy": 117, "error": 3}, {"product": "C=C(O)[C@]12C[C@H]1[C@H]1S[C@@H]1CN2", "barrier": 323, "reaction_energy": 121, "error": 3}, {"product": "C/C(O)=C1/CC#CC(S)CN1", "barrier": 381, "reaction_energy": 122, "error": 3}]}
{"reactant": "C/C(N)=C1/SC1O", "reactions_kj_mol": [{"product": "CC(=[NH2+])/C([S-])=C\\O", "barrier": 41, "reaction_energy": -4, "error": 2, "type": "ring opening"}, {"product": "CC(=[NH2+])/C([S-])=C/O", "barrier": 62, "reaction_energy": -65, "error": 2, "type": "ring opening"}]}
{"reactant": "CSCC(C)CC(C)=O", "reactions_kj_mol": [{"product": "C=C(C)O.C=CCSC", "barrier": 263, "reaction_energy": 144, "error": 3}, {"product": "CSCC(C)/C=C(\\C)O", "barrier": 288, "reaction_energy": 47, "error": 3, "type": "[1,3] hydrogen shift"}, {"product": "C=S.CC(=O)CC(C)C", "barrier": 325, "reaction_energy": 105, "error": 9}, {"product": "C.CSC/C=C/C(C)=O", "barrier": 390, "reaction_energy": 74, "error": 9, "type": "loss of methane"}, {"product": "C=C=O.CSCC(C)C", "barrier": 391, "reaction_energy": 116, "error": 3, "type": "loss of ketene"}]}
{"reactant": "CC1(CC(Cl)=C=O)CC1", "reactions_kj_mol": [{"product": "C[C@]12CCC(=O)[C@@]1(Cl)C2", "barrier": 153, "reaction_energy": -128, "error": 3}, {"product": "C[C@]12C[C@H](Cl)C(=O)[C@H]1C2", "barrier": 250, "reaction_energy": -124, "error": 3}]}
{"reactant": "COc1ccc(N2C=CNC=C2)cc1", "reactions_kj_mol": [{"product": "COc1ccc([N+]2=CCN=C[CH-]2)cc1", "barrier": 314, "reaction_energy": 49, "error": 9, "type": "[1,2] hydrogen shift"}]}